Lowest calculated barriers found (gas phase, no zero-point energy; products apart; ±0.6 kcal/mol)

Start: COc1ccc(C[NH3+])cc1

| product | barrier (kcal/mol) | reaction energy (kcal/mol) | kind |
|---|---|---|---|
| C[O+]=C1C=CC(CN)C=C1 | 44 | 23 | [1,3] hydrogen shift |

Start: O=C(O)CC(=O)B(O)O

| product | barrier (kcal/mol) | reaction energy (kcal/mol) | kind |
|---|---|---|---|
| C=C(O)B(O)O.O=C=O | 31 | -2 | loss of carbon dioxide |
| O=C1CC(O)(O)OB1O | 46 | 14 |  |
| O.O=C1CC(=O)B(O)O1 | 53 | 17 | loss of water |
| C=C=O.O=C(O)B(O)O | 61 | 24 | loss of ketene |
| O=C(O)/C=C(/O)B(O)O | 64 | 5 | [1,3] hydrogen shift |
| O=C(C=C(O)O)B(O)O | 67 | 18 | [1,3] hydrogen shift |

Start: NCNC(N)=C=NN

| product | barrier (kcal/mol) | reaction energy (kcal/mol) | kind |
|---|---|---|---|
| N.N#C/C(N)=N/CN | 25 | -43 | loss of ammonia |
| NC/N=C(N)/C=N/N | 29 | -33 | [1,3] hydrogen shift |
| C=N.N=C(N)/C=N\N | 38 | -11 |  |
| N=N/C=C(\N)NCN | 39 | -24 | [1,3] hydrogen shift |
| C=N.NN=C=C(N)N | 60 | 20 |  |